[1,4] hydrogen shift, calculated (electronic energies, gas phase; closed-shell steps only)

reaction energy in kJ/mol
N#CC(C#N)=C([O-])C=[NH2+] | N#CC(C#N)=C(O)C=N | -49 ± 3
N=C/C(O)=C\S | [NH2+]=C/C([O-])=C\S | 75 ± 2
CPN(C=C=O)/N=C\Cl | C/P=[N+](\C=C\[O-])/N=C\Cl | 17 ± 3
COC(Cl)(Cl)/C(N=O)=N/CO | COC(Cl)(Cl)C(/N=C/O)=[NH+]\[O-] | -95 ± 9
CC/C(=N\C)N(N)CCl | CC/C(NC)=[N+](/[NH-])CCl | 104 ± 3
C=C=C=NCC(C)OC | C=C[C]/N=C\C(C)OC | 21 ± 3
C=C1CC(C#CNO)CN1 | C=C1CC(C=C=[NH+][O-])CN1 | 24 ± 3
CP(C)CN([N+]#N)[B-](F)(F)F | CP(C)/C=[N+](\N=N)[B-](F)(F)F | 22 ± 3
CC=C=NCC=O | CCC#[N+]/C=C\[O-] | 34 ± 2
C=C1CCN(CC)C1=O | CC[N+]1=CCC(C)=C1[O-] | 117 ± 3
CN1CC(C#CF)=CC1=N | C=[N+]1CC(C#CF)C=C1[NH-] | 185 ± 3
C/C=C1\NCC(=C=S)N1CN | C/C=C1\[N-]CC(C=S)=[N+]1CN | 37 ± 9